Loss of hydrogen cyanide, calculated reaction energy and barrier (gas phase, no zero-point energy; products apart; closed-shell steps only; machine-learned potential, ±0.6 kcal/mol)

(reaction energy, barrier; kcal/mol)
C=NOC(=C=O)C(C)NC → C#N.CNC(C)C(=O)C=O: -42, 22
C=CC(C=N)(CCl)N=C → C#N.C=N/C(=C/C)CCl: 2, 42
C=CC(C=N)(CCl)N=C → C#N.C=C/C(CCl)=N\C: 2, 43
C=C=C(N=C)C(=O)O → C#N.CC#CC(=O)O: 3, 47
C=N[C@@]1(C(=C)C)[C@@H]2CC[C@@H]21 → C#N.CC(C)=C1[C@H]2CC[C@@H]12: 8, 49
C=NC(C)c1ccc(C)o1 → C#N.C/C=C1/CC=C(C)O1: 16, 51
C=N/C(Cl)=N/CC → C#N.CCN[C]Cl: 33, 73
C=CC(C=N)(CCl)N=C → C#N.C=CC(CCl)N=C: 6, 90
CCB(C)/C=C(\C)C(C)C=N → C#N.CCB(C)/C=C(\C)CC: 8, 98
CSC(C)(F)CC=N → C#N.CSC(C)(C)F: 7, 101
C=C(C=N)CSC(C)=O → C#N.C=CCSC(C)=O: 13, 104